Lowest calculated barriers found (gas phase, electronic energies; relative to the pair in contact; products in contact; closed-shell steps only)

Start: O=[N+]([O-])CO.[Br-]

| product | barrier (kJ/mol) | reaction energy (kJ/mol) | kind |
|---|---|---|---|
| O=N[O-].OCBr | 147 ± 2 | 68 ± 2 | substitution at carbon |
| C=O.O=NO.[Br-] | 159 ± 2 | 32 ± 2 | loss of formaldehyde |
| O=NCO.[O-]Br | 326 ± 2 | 251 ± 3 | substitution at oxygen |

* * *

Start: COCO.[Br-]

| product | barrier (kJ/mol) | reaction energy (kJ/mol) | kind |
|---|---|---|---|
| CBr.[O-]CO | 166 ± 2 | 156 ± 2 | substitution at carbon |
| COCBr.[OH-] | 226 ± 2 | 206 ± 2 | substitution at carbon |

* * *

Start: OCCc1ccccc1.[Cl-]

| product | barrier (kJ/mol) | reaction energy (kJ/mol) | kind |
|---|---|---|---|
| C1=CC2CC(=C1)CCO2.[Cl-] | 466 ± 3 | 217 ± 3 |  |

* * *

Start: C#CCO.O=[N+]=O

| product | barrier (kJ/mol) | reaction energy (kJ/mol) | kind |
|---|---|---|---|
| C#CC=[OH+].O=[NH+][O-] | 111 ± 2 | -45 ± 2 | hydrogen transfer between molecules |
| O=CC(CO)=[N+]=O | 112 ± 2 | -213 ± 2 |  |
| C#CCO[N+](=O)O | 192 ± 2 | 38 ± 2 | addition |

* * *

Start: C[C+](C)C.OCC1CC1

| product | barrier (kJ/mol) | reaction energy (kJ/mol) | kind |
|---|---|---|---|
| CC(C)(C)CCC1C[OH+]1 | 10 ± 2 | -77 ± 2 |  |
| CC(C)(C)CC[CH+]CO | 14 ± 2 | -82 ± 2 |  |

* * *

Start: OCc1ccc(Cl)cc1.[CH2-]C#N

| product | barrier (kJ/mol) | reaction energy (kJ/mol) | kind |
|---|---|---|---|
| CC#N.[O-]Cc1ccc(Cl)cc1 | 4 ± 4 | -15 ± 4 | hydrogen transfer between molecules |
| C=C([NH-])OCc1ccc(Cl)cc1 | 142 ± 4 | 51 ± 4 | addition |

* * *

Start: O=[N+]([O-])CO.[Cl-]

| product | barrier (kJ/mol) | reaction energy (kJ/mol) | kind |
|---|---|---|---|
| C=O.O=NO.[Cl-] | 127 ± 2 | 28 ± 2 | loss of formaldehyde |
| O=N[O-].OCCl | 147 ± 2 | 52 ± 2 | substitution at carbon |
| Cl.[O-][N+]([O-])=CO | 163 ± 2 | 142 ± 2 | hydrogen transfer between molecules |

* * *

Start: O=[N+]=O.OCC1CCC1

| product | barrier (kJ/mol) | reaction energy (kJ/mol) | kind |
|---|---|---|---|
| O=[N+](O)OC1CCCC1 | 58 ± 3 | -101 ± 3 |  |

* * *

Start: C=[N+]([O-])[O-].CC(=O)OCF

| product | barrier (kJ/mol) | reaction energy (kJ/mol) | kind |
|---|---|---|---|
| CC([O-])(C[N+](=O)[O-])OCF | 33 ± 3 | -25 ± 3 | addition |

* * *

Start: OCCO.[CH2-]C#N

| product | barrier (kJ/mol) | reaction energy (kJ/mol) | kind |
|---|---|---|---|
| CC#N.[O-]CCO | 9 ± 2 | -7 ± 2 | hydrogen transfer between molecules |
| CC#N.O[CH-]CO | 166 ± 2 | 153 ± 2 | hydrogen transfer between molecules |

* * *

Start: CCCO.[CH2-]C#N

| product | barrier (kJ/mol) | reaction energy (kJ/mol) | kind |
|---|---|---|---|
| CC#N.CCC[O-] | 22 ± 2 | 16 ± 2 | hydrogen transfer between molecules |
| CC#N.C[CH-]CO | 150 ± 2 | 144 ± 2 | hydrogen transfer between molecules |
| CCCCC#N.[OH-] | 184 ± 2 | -7 ± 2 | substitution at carbon |

* * *

Start: OCc1ccco1.[CH2-]C#N

| product | barrier (kJ/mol) | reaction energy (kJ/mol) | kind |
|---|---|---|---|
| CC#N.[O-]Cc1ccco1 | 20 ± 3 | 8 ± 3 | hydrogen transfer between molecules |
| N#CCC1(CO)C=C[CH-]O1 | 109 ± 3 | 61 ± 3 | addition |
| CC#N.O[CH-]c1ccco1 | 113 ± 3 | 85 ± 3 | hydrogen transfer between molecules |
| CC#N.OCc1[c-]cco1 | 115 ± 3 | 93 ± 3 | hydrogen transfer between molecules |
| N#CCC1C=CO[C-]1CO | 145 ± 3 | 97 ± 3 | addition |
| N#CCC1C=C(CO)O[CH-]1 | 157 ± 3 | 134 ± 3 | addition |
| N#CCCc1ccco1.[OH-] | 173 ± 3 | -6 ± 3 | substitution at carbon |
| C#C[N-]C1(CO)CC=CO1 | 267 ± 3 | 121 ± 3 | addition |